Calculated reaction energies (gas phase, electronic energies; relative to separate molecules; products apart, ions in contact; machine-learned potential, ±0.6 kcal/mol)

Start: C=C(C)C(=O)Cl.CC1CNN1

| product | reaction energy (kcal/mol) | kind |
|---|---|---|
| CC(=C=O)C[NH+]1CC(C)N1.[Cl-] | -7.0 |  |
| C=C(C)[C@@](O)(Cl)N1C[C@@H](C)N1 | -7.8 | addition |
| CC1CN(C(C)(C)C(=O)Cl)N1 | -22.6 | addition |
| CC1CNN1C(C)(C)C(=O)Cl | -21.9 | addition |
| C[C@@H]1CNN1C[C@H](C)C(=O)Cl | -22.3 | addition |

Start: C=NOC1COC=C1Cl

| product | reaction energy (kcal/mol) | kind |
|---|---|---|
| O=NCC1OCC=C1Cl | 6.8 | [3,3] sigmatropic shift |
| CN=O.Clc1ccoc1 | 12.9 |  |
| C#N.OC1COC=C1Cl | -25.0 | loss of hydrogen cyanide |
| C=NO.Clc1ccoc1 | 0.0 |  |
| C=NO/C(C)=C(\Cl)C=O | -5.2 |  |
| [CH]NOC1COC=C1Cl | 40.6 | [1,2] hydrogen shift |

Start: N#CCO.O=CO

| product | reaction energy (kcal/mol) | kind |
|---|---|---|
| N=C(CO)OC=O | -5.9 | addition |
| OC=C=NC(O)O | 29.2 | addition |
| O=C/N=C(\O)CO | -12.5 |  |

Start: C=C(C)N(CC)C(=C)F

| product | reaction energy (kcal/mol) | kind |
|---|---|---|
| C=C.C=C(C)/N=C(/C)F | 9.8 | loss of ethylene |
| C=C.C=C(C)/N=C(\C)F | 9.9 | loss of ethylene |
| C=C.C=C(F)N=C(C)C | 16.0 | loss of ethylene |
| C#CC.CC/N=C(/C)F | 20.9 |  |
| C=C([CH2-])[NH+](CC)C(=C)F | 66.2 | [1,3] hydrogen shift |